Calculated barriers (electronic energies, gas phase; relative to separate molecules; from a machine-learned potential)

C=C1CC1S.OC1(CS)CN1
1. O[C@]1(CSC[C@@H]2C[C@@H]2S)CN1; activation energy 45.1 ± 2.1 kcal/mol
2. C=CCC=S.OC1(CS)CN1; activation energy 46.2 ± 0.8 kcal/mol


C=C=CC1CO1.CNC
1. [CH2-]/C(=C/C1CO1)[NH+](C)C; activation energy 25.3 ± 0.6 kcal/mol


C=C=C=C(O)SC(C)O
1. C=C=CC(O)=S.CC=O; activation energy 24.6 ± 0.6 kcal/mol
2. CC#CC(=O)SC(C)O; activation energy 38.2 ± 0.6 kcal/mol
3. C=C=CC(=O)SC(C)O; activation energy 38.5 ± 0.7 kcal/mol
4. C=C=CC(O)=S.C=CO; activation energy 41.1 ± 0.6 kcal/mol
5. C=CC#CO.CC(O)=S; activation energy 46.3 ± 0.6 kcal/mol
6. C=C=C=C(O)S.CC=O; activation energy 47.6 ± 0.6 kcal/mol
7. C=C=C=C=O.CC(O)S; activation energy 49.6 ± 0.6 kcal/mol
8. CC(O)CC#CC(O)=S; activation energy 52.0 ± 0.6 kcal/mol


C/C=C(\N)N(S)/C=N/N
1. CC=C=N.NN/C=N/S; activation energy 39.4 ± 0.6 kcal/mol
2. CC=C=N.NN/C=N\S; activation energy 54.0 ± 0.6 kcal/mol
3. C[C@H]1C(=N)N(S)[C@H]1NN; activation energy 54.3 ± 0.6 kcal/mol
4. C/C=C(\N)N(S)/[C-]=N/[NH3+]; activation energy 56.4 ± 0.6 kcal/mol
5. C/C=C(\[NH-])[NH+](S)/C=N/N; activation energy 59.0 ± 0.6 kcal/mol
6. CCC(=N)[NH+]([S-])/C=N/N; activation energy 63.3 ± 0.7 kcal/mol


CC1CCNCN[SiH2]1
1. C=N[SiH2]C(C)CCN; activation energy 50.0 ± 0.6 kcal/mol
2. C=NCCC(C)[SiH2]N; activation energy 58.7 ± 0.6 kcal/mol
3. C=CC(C)[SiH2]NCN; activation energy 72.7 ± 0.6 kcal/mol
4. C=CCCNCN[SiH3]; activation energy 80.0 ± 0.6 kcal/mol
5. CCCCNCN=[SiH2]; activation energy 87.4 ± 0.6 kcal/mol
6. C=NCN[SiH2]C(C)C; activation energy 100.3 ± 0.6 kcal/mol


C=C=Cc1ccco1.NO
1. C=CC([NH2+][O-])c1ccco1; activation energy 24.0 ± 0.7 kcal/mol
2. C=C=CC1(ON)CC=CO1; activation energy 52.9 ± 0.7 kcal/mol
3. C=C/C=C1/OC=CC1NO; activation energy 55.8 ± 0.8 kcal/mol
4. C=C=C[C@H]1OC=C[C@@H]1NO; activation energy 59.5 ± 2.1 kcal/mol